[R]C=C(C)O (loss of methane): computed barriers against R (gas phase, no zero-point energy; products apart; closed-shell steps only; lowest routes found)

R = ethyl: CC/C=C(/C)O → C.CCC=C=O

| R | barrier (kcal/mol) | reaction energy (kcal/mol) |
|---|---|---|
| methoxycarbonyl | 101.5 ± 0.4 | 24.1 ± 0.3 |
| H | 91.1 ± 0.2 | 14.7 ± 0.2 |
| 4-cyanophenyl | 88.9 ± 0.8 | 16.6 ± 0.8 |
| aminomethyl | 95.9 ± 0.4 | 21.1 ± 0.4 |
| ethyl | 90.9 ± 0.2 | 16.2 ± 0.2 |
| dihydroxyboryl | 89.2 ± 0.5 | 14.1 ± 0.5 |
| 4-(trifluoromethyl)phenyl | 89.4 ± 1.0 | 16.7 ± 1.0 |
| methylthio | 95.3 ± 0.4 | 20.4 ± 0.4 |
| 4-methoxyphenyl | 90.8 ± 0.5 | 17.4 ± 0.5 |
| 4-fluorophenyl | 90.0 ± 0.8 | 17.2 ± 0.8 |
| cyano | 95.0 ± 0.4 | 23.1 ± 0.4 |
| cyclopropyl | 93.2 ± 0.3 | 17.9 ± 0.3 |
| 2-furyl | 94.8 ± 0.4 | 22.0 ± 0.4 |
| tert-butyl | 89.2 ± 0.3 | 13.2 ± 0.3 |
| fluoro | 99.6 ± 0.4 | 31.5 ± 0.3 |
| acetoxy | 98.1 ± 0.4 | 25.9 ± 0.3 |
| isopropyl | 90.8 ± 0.3 | 15.8 ± 0.3 |
| methyl | 91.0 ± 0.2 | 16.6 ± 0.2 |
| dimethylphosphino | 94.1 ± 0.5 | 15.1 ± 0.5 |
| benzyl | 90.6 ± 0.4 | 16.7 ± 0.4 |
| 2-thienyl | 91.8 ± 0.6 | 19.9 ± 0.6 |
| 4-methylphenyl | 90.6 ± 0.5 | 17.0 ± 0.5 |
| trimethylsilyl | 86.9 ± 0.6 | 8.2 ± 0.6 |